Calculated reactions, lowest barriers found (gas phase, no zero-point energy; relative to separate molecules; products apart, ions in contact; closed-shell steps only; from a machine-learned potential)

reaction, barrier, reaction energy (kcal/mol)
C#CCCOP(=O)([O-])O -> C#CCCO.O=P(=O)[O-] | 39 ± 1 | +18 ± 1
C#CCCOP(=O)([O-])O -> O=P1([O-])OC=CCCO1 | 53 ± 1 | -18 ± 1
C#CCCOP(=O)([O-])O -> O=P1(O)OCCO1.[C-]#C | 64 ± 1 | +56 ± 1
C=C1N=CC1O -> C=C=N/C=C/O | 32 ± 1 | -4 ± 1
C=C1N=CC1O -> C=C=N/C=C\O | 47 ± 1 | -8 ± 1
C=C1N=CC1O -> CC1=NC1C=O | 62 ± 1 | -7 ± 1
C=C1N=CC1O -> C=C1N[C@@H]2O[C@H]12 | 75 ± 1 | +15 ± 1
C=C1N=CC1O -> CC1=NC=C1O | 87 ± 1 | +24 ± 1
Clc1ccc(BCC2CCC2)cc1 -> CCC/C=C/Bc1ccc(Cl)cc1 | 74 ± 1 | -11 ± 1
Clc1ccc(BCC2CCC2)cc1 -> C=C(CC)CBc1ccc(Cl)cc1 | 78 ± 2 | -7 ± 1
O=CCBC1CC1 -> C=COBC1CC1 | 13 ± 1 | -20 ± 1
O=CCBC1CC1 -> [O+]#CC[BH2-]C1CC1 | 35 ± 1 | +26 ± 1
O=CCBC1CC1 -> CCC=BCC=O | 48 ± 1 | +14 ± 1
O=CCBC1CC1 -> O=CCB1CCC1 | 49 ± 1 | -4 ± 1
O=CCBC1CC1 -> O/C=C\BC1CC1 | 50 ± 1 | 0 ± 1
NC(=O)C(Cc1ccc(Cl)cc1)N=O -> N=C=O.O/N=C/Cc1ccc(Cl)cc1 | 38 ± 1 | +1 ± 1
NC(=O)C(Cc1ccc(Cl)cc1)N=O -> N=C=O.[O-]/[NH+]=C\Cc1ccc(Cl)cc1 | 41 ± 1 | +10 ± 1
NC(=O)C(Cc1ccc(Cl)cc1)N=O -> N=C(O)C(Cc1ccc(Cl)cc1)N=O | 49 ± 1 | +13 ± 1
Fc1ccc(CBC(F)(F)F)cc1 -> FBC(F)(F)Cc1ccc(F)cc1 | 17 ± 1 | -32 ± 1
Fc1ccc(CBC(F)(F)F)cc1 -> FC(F)(F)B1C[C@]12C=C[C@@H](F)C=C2 | 78 ± 1 | +49 ± 1
CO/C=C(/[BH2-]CN(F)OO)C#[O+] -> C/[O+]=C/C(=[BH-]/CN(F)OO)[C]O | 65 ± 1 | +29 ± 1
CB1CC1.CC=C(O)O -> C=C[BH-](C)C(C)C(O)=[OH+] | 35 ± 1 | -24 ± 1
C=C(F)C(N)(CC)CC -> C=C(F)/C(=C/C)CC.N | 76 ± 1 | +12 ± 1
C=C(F)C(N)(CC)CC -> CCC1(CC)NC1(C)F | 81 ± 2 | +6 ± 1
C=C(F)C(N)(CC)CC -> C=CF.CCC(=N)CC | 82 ± 1 | +19 ± 1
C=C(F)C(N)(CC)CC -> C=C(F)C(=N)CC.CC | 100 ± 1 | +15 ± 1
C=C(F)C(N)(CC)CC -> CC[C@@]1(N)CC[C@@]1(C)F | 104 ± 1 | -2 ± 1
C=C(F)C(N)(CC)CC -> C=C(F)/C(N)=C/C.CC | 116 ± 1 | +17 ± 1
C=C(F)C(N)(CC)CC -> C=C(F)C(C)(CC)CN | 118 ± 1 | +2 ± 1
C=C(CC)COCC -> C=C(C)CC.CC=O | 49 ± 1 | +2 ± 1
C=C(CC)COCC -> CCO[C@@H]1C[C@@H]1CC | 76 ± 1 | +8 ± 1
C=C(CC)COCC -> C=C(CC)CC.C=O | 96 ± 1 | +12 ± 1
C=C(CC)COCC -> C=C1CCOC1.CC | 107 ± 2 | +8 ± 1
C=C(CC)COCC -> C#CCOCC.CC | 116 ± 1 | +38 ± 1
CC(=O)NBC[SiH3] -> BC[SiH2]NC(C)=O | 45 ± 1 | +13 ± 1
CC(=O)NBC[SiH3] -> CC1NBC[SiH2]O1 | 46 ± 1 | -24 ± 1
CC(=O)NBC[SiH3] -> C/C(O)=N\BC[SiH3] | 47 ± 1 | +15 ± 1
CC(=O)NBC[SiH3] -> C/C(O)=N/BC[SiH3] | 49 ± 1 | +15 ± 1
CC(=O)NBC[SiH3] -> C=C(O)NBC[SiH3] | 69 ± 1 | +20 ± 1
CC(=O)NBC[SiH3] -> C.O=C=NBC[SiH3] | 90 ± 1 | +14 ± 1
CC(C)=C(CS)ON -> CC(C)C1(ON)CS1 | 41 ± 1 | -2 ± 1
CC(C)=C(CS)ON -> C=C(C)C(=C)ON.S | 53 ± 1 | +17 ± 1
CC(C)=C(CS)ON -> C=S.CC(C)=CON | 82 ± 1 | +28 ± 1